Calculated reactions (electronic energies, gas phase; reactants and products apart; closed-shell steps only; ±3 kJ/mol)

CC1(CN)[CH2:1][O:2]1.NC(=C(O)S)[NH2:3] → CC(CN)([CH2:1][NH:3]/C(N)=C(\O)S)[OH:2] (two become one): broken C1–O2, N3–H4; formed C1–N3, O2–H4; activation energy 187 kJ/mol; ΔE -117 kJ/mol

CC/[C:1](=C/[NH2:2])OC(Br)C#N → CC[C@@H:1](C=[NH:2])O[C@@H](Br)C#N (rearrangement): broken N2–H3; formed C1–H3; activation energy 365 kJ/mol; ΔE +7 kJ/mol

CC(CO)/[CH:4]=C/[CH2:3][S:2][CH3:1] → CC(CO)[CH2:4]C=[CH2:3].[CH2:1]=[S:2] (fragmentation): broken C1–H5, S2–C3; formed C4–H5; activation energy 186 kJ/mol; ΔE +122 kJ/mol

CSC/C=C/[CH:1](C)[CH2:2][OH:3] → CSC/C=C/[C:1](C)=[CH2:2].[OH2:3] (loss of water): broken C1–H4, C2–O3; formed O3–H4; activation energy 304 kJ/mol; ΔE +30 kJ/mol

CSC/[CH:1]=[CH:2]/C(C)C[OH:3] → CSC[C@H:1]1[CH2:2][C@@H](C)C[O:3]1 (rearrangement): broken O3–H4; formed C1–O3, C2–H4; activation energy 313 kJ/mol; ΔE -36 kJ/mol

CSC/[CH:1]=[CH:2]/C(C)C[OH:3] → CSC[C@H:1]1[CH2:2][C@H](C)C[O:3]1 (rearrangement): broken O3–H4; formed C1–O3, C2–H4; activation energy 313 kJ/mol; ΔE -42 kJ/mol

CSC/C=C/[CH:1](C)[CH2:2][OH:3] → CSC/C=C/[CH2:1]C.[CH2:2]=[O:3] (loss of formaldehyde): broken C1–C2, O3–H4; formed C1–H4; activation energy 392 kJ/mol; ΔE +80 kJ/mol

OC(O)C(/C=[CH:3]/C(Cl)[CH:2]=[CH2:1])=[CH2:4] → OC(O)C1=C[C@@H:3]2[C@H](Cl)[C@@H:2]2[CH2:1][CH2:4]1 (rearrangement): formed C1–C4, C2–C3; activation energy 196 kJ/mol; ΔE -50 kJ/mol

C=CC(Cl)/C=C/C(=C)[CH:1]([OH:2])[OH:3] → C=CC(Cl)/C=C/C(=C)[CH:1]=[O:3].[OH2:2] (loss of water): broken C1–O2, O3–H4; formed O2–H4; activation energy 197 kJ/mol; ΔE +33 kJ/mol

C=CC(Cl)/[CH:1]=C/[C:2](=C)[CH:3](O)[OH:4] → C=CC(Cl)[CH2:1]C=[C:2]=C.O[CH:3]=[O:4] (loss of formic acid): broken C2–C3, O4–H5; formed C1–H5; activation energy 233 kJ/mol; ΔE +63 kJ/mol